Calculated reaction path (gas phase, electronic energies; ±6 kJ/mol)

CN(O)C1C=C1/C=C/N → CN([O-])C1C/C1=C\C=[NH2+] ([1,4] hydrogen shift)

Start (Å)
C -0.67 -1.58 2.18
N 0.52 -1.84 1.40
O 0.13 -2.51 0.22
C 1.19 -0.58 1.07
C 1.88 -0.39 -0.22
C 0.76 0.29 -0.08
C -0.24 1.18 -0.60
C -0.21 1.61 -1.88
N -1.07 2.52 -2.44
H -1.39 -0.96 1.63
H -0.38 -1.06 3.09
H -1.14 -2.52 2.44
H -0.36 -1.87 -0.31
H 1.57 -0.13 1.98
H 2.73 -0.65 -0.82
H -1.03 1.50 0.06
H 0.58 1.27 -2.54
H -1.92 2.71 -1.94
H -1.19 2.47 -3.43

Saddle point (Å), 129 kJ/mol above the start
C -1.03 -1.53 1.37
N 0.40 -1.89 1.34
O 0.62 -2.80 0.39
C 1.32 -0.71 1.07
C 1.61 -0.77 -0.42
C 0.78 0.20 0.11
C -0.09 1.28 -0.13
C -0.39 1.64 -1.40
N -1.17 2.69 -1.77
H -1.41 -1.26 0.38
H -1.17 -0.70 2.06
H -1.57 -2.39 1.73
H 1.08 -1.92 -0.53
H 2.00 -0.47 1.87
H 2.52 -0.64 -0.99
H -0.54 1.80 0.71
H 0.04 1.07 -2.22
H -1.72 3.15 -1.07
H -1.54 2.72 -2.70

Product (Å), +57 kJ/mol from the start
C -0.70 -1.06 2.42
N 0.08 -1.22 1.20
O -0.52 -1.71 0.19
C 1.18 -0.31 1.03
C 1.88 -0.37 -0.33
C 0.98 0.74 0.01
C -0.21 1.12 -0.63
C -0.41 0.93 -1.97
N -1.50 1.38 -2.67
H -1.36 -0.20 2.33
H -0.03 -0.92 3.26
H -1.29 -1.96 2.55
H 1.57 -1.14 -1.01
H 1.75 -0.16 1.94
H 2.95 -0.20 -0.24
H -1.00 1.57 -0.04
H 0.37 0.47 -2.56
H -2.32 1.61 -2.13
H -1.70 0.91 -3.53

Changing bonds at start, saddle and product (Å; atoms numbered as listed): O3–H13 0.97, 1.36, 2.48; C5–H13 2.69, 1.28, 1.08